Calculated reactions, lowest barriers found (gas phase, electronic energies; products apart; ±3 kJ/mol)

Reactions of CN(S)C/C(N)=C/N=O
  CN(S)CC(=N)/C=N\O   Ea = 29 kJ/mol; reaction energy -7 kJ/mol  ([1,5] hydrogen shift)
  CN(S)CC1(N)C=NO1   Ea = 141 kJ/mol; reaction energy 26 kJ/mol  (ring closure (ring of 4))
  CN(S)CC(N)=C=NO   Ea = 236 kJ/mol; reaction energy 67 kJ/mol  ([1,3] hydrogen shift)

Reactions of CCC(=C=O)C(C)CP
  CC[C@@H]1C(=O)PC[C@@H]1C   Ea = 197 kJ/mol; reaction energy -107 kJ/mol
  CC[C@@]1(C=O)C[C@@H]1CP   Ea = 255 kJ/mol; reaction energy 11 kJ/mol
  C=C.CC(C#CO)CP   Ea = 299 kJ/mol; reaction energy 233 kJ/mol  (loss of ethylene)
  C=CCP.CCC#CO   Ea = 305 kJ/mol; reaction energy 225 kJ/mol